Calculated barriers (gas phase, no zero-point energy; closed-shell steps only; machine-learned potential)

Start: CC(=O)C/N=C/C=C/CC#N

| product | barrier (kcal/mol) |
|---|---|
| C=N/C=C\C(CC#N)C(C)=O | 70 ± 2 |

---

Start: C=C/C=N\CF

| product | barrier (kcal/mol) |
|---|---|
| C/C=C\N=C\F | 34 ± 1 |
| C=N/C=C\CF | 46 ± 1 |

---

Start: FC(F)(F)/C=C/C=N\CCl

| product | barrier (kcal/mol) |
|---|---|
| C=N/C=C\C(Cl)C(F)(F)F | 35 ± 1 |

---

Start: C[Si](C)(C)/C=C/C=N\CC(=O)O

| product | barrier (kcal/mol) |
|---|---|
| C=N/C=C\C(C(=O)O)[Si](C)(C)C | 47 ± 1 |
| C[Si](C)(C)C1CC=NCC(=O)O1 | 54 ± 1 |